Calculated reaction energies (gas phase, no zero-point energy; reactants and products apart; machine-learned potential, ±0.6 kcal/mol)

C=CC1=CC(=O)C=CC1([O-])CC#N
  C=CC1=CC([O-])=CC(CC#N)C1=O   ΔE -9 kcal/mol  ([1,2] shift of a group)
  C=CC1(CC#N)C=C([O-])C=CC1=O   ΔE -5 kcal/mol  ([1,2] shift of a group)
CB1OCS1.O=C=C=C=O
  CB(OC=S)C(=C=O)C=O   ΔE -7 kcal/mol
OC1(Cl)NC[SiH2]1
  O[C]NC[SiH2]Cl   ΔE -18 kcal/mol
  Cl.OC1=[SiH]CN1   ΔE 24 kcal/mol  (loss of hydrogen chloride)
  ClC1=NC[SiH2]1.O   ΔE 10 kcal/mol  (loss of water)
O=C=NC1(F)C=CC1
  C=C/C=C(/F)N=C=O   ΔE -10 kcal/mol  (ring opening)
  N#COC1C=C(F)C1   ΔE 26 kcal/mol  ([3,3] sigmatropic shift)
  O=C1C=CCC(F)=N1   ΔE -25 kcal/mol  ([1,3] shift of a group)
  O=C=NC1C=C(F)C1   ΔE 2 kcal/mol  ([1,3] shift of a group)
  F.O=C=NC1=CC=C1   ΔE 48 kcal/mol  (loss of hydrogen fluoride)